Calculated reactions, lowest barriers found (electronic energies, gas phase; products apart, ions in contact; from a machine-learned potential)

product, barrier, reaction energy (kcal/mol)

Reactions of C=CC(=O)CCC(=O)[Si](C)(C)C
C=CC1=CCC(O)([Si](C)(C)C)O1	40.8 ± 0.8	3.9 ± 0.8
C=C=C1CCC(O)([Si](C)(C)C)O1	59.3 ± 0.8	21.7 ± 0.8
C[C@H]1C(=O)C[C@H]1C(=O)[Si](C)(C)C	60.6 ± 2.2	3.2 ± 0.8
C=CC(=O)C/C=C(\O)[Si](C)(C)C	70.0 ± 0.8	3.9 ± 0.8  ([1,3] hydrogen shift)
C=C/C(O)=C/CC(=O)[Si](C)(C)C	73.8 ± 0.8	7.8 ± 0.8  ([1,3] hydrogen shift)
C=CC(=O)C=C.C[Si](C)(C)C=O	115.5 ± 2.2	34.1 ± 0.8

Reactions of NC(=O)C(=O)CCC(=O)c1cccs1
N=C1OC1(O)CCC(=O)c1cccs1	51.0 ± 1.0	44.2 ± 1.0
N=C(O)C(=O)CCC(=O)c1cccs1	51.9 ± 1.0	14.1 ± 1.0  ([1,3] hydrogen shift)
O=C(CCC1(O)NC1=O)c1cccs1	55.4 ± 1.0	41.5 ± 1.0
NC(=O)C(=O)C/C=C(\[O-])C1C=CC=[S+]1	82.8 ± 1.0	70.5 ± 2.2  ([1,3] hydrogen shift)

Reactions of N#CCC(=O)CCC(=O)C#N
N#C/C=C1\CCC(O)(C#N)O1	47.9 ± 0.8	1.0 ± 0.8
N#CCC1=CCC(O)(C#N)O1	50.6 ± 0.8	5.9 ± 0.8
N#CC1(O)CCC(=O)C=C=N1	54.0 ± 0.8	31.2 ± 0.8
C=C=N.N#CC(=O)CC=C=O	79.0 ± 0.8	55.1 ± 0.8
N#CC(=O)CCC(=O)C=C=N	83.7 ± 0.8	19.7 ± 0.8

Reactions of O=C(CCC(=O)c1ccc(C(F)(F)F)cc1)B(O)O
O=C(CCC1(O)OB1O)c1ccc(C(F)(F)F)cc1	44.7 ± 1.3	34.2 ± 1.3

Reactions of O=C(O)CCC(=O)[N+](=O)[O-]
O=NOC(=O)CCC(=O)O	29.2 ± 0.7	-12.7 ± 0.7  ([1,2] shift of a group)
O=C=CCC(=O)O.O=NO	41.5 ± 0.7	20.3 ± 0.7
O=C1CC=C(O)O1.O=NO	42.1 ± 0.7	17.7 ± 0.7
O=C1CCC(=O)O1.O=[NH+][O-]	52.5 ± 0.7	3.9 ± 0.7
C=C=O.O=NOCC(=O)O	101.8 ± 0.7	30.7 ± 0.7  (loss of ketene)

Reactions of C#CCC(=O)CCC(=O)C#C
C#CCC1(O)CC=C(C#C)O1	45.1 ± 0.5	4.0 ± 0.4
C#C/C=C1\CCC(O)(C#C)O1	46.5 ± 0.5	3.6 ± 0.4
C#CCC1=CCC(O)(C#C)O1	47.2 ± 0.5	8.9 ± 0.4
C#CC(=O)CCc1ccco1	62.4 ± 0.5	-28.2 ± 0.5
C#CC(=O)CC=C=O.C=C=C	72.1 ± 0.5	31.2 ± 0.5

Reactions of CSC(=O)CCC(=O)[N+](=O)[O-]
CSC(=O)CCC(=O)ON=O	28.9 ± 0.8	-12.5 ± 0.8  ([1,2] shift of a group)
CSC(=O)CC=C=O.O=NO	40.8 ± 0.8	20.2 ± 0.8
C[S-].O=C1CCC(=O)[N+](=O)O1	60.5 ± 2.1	46.0 ± 2.1
CS(=O)C(=O)CCC(=O)N=O	66.8 ± 0.8	20.0 ± 2.1  ([1,6] shift of a group)

Reactions of C#CC(=O)CCC(=O)Cc1ccccc1
C#CC1=CCC(O)(Cc2ccccc2)O1	42.5 ± 0.6	3.0 ± 0.6
C1=COC2(Cc3ccccc3)CCC=1O2	60.8 ± 0.6	40.5 ± 0.7

Reactions of O=CCCC(=O)c1ccco1
OC1(c2ccco2)CC=CO1	44.2 ± 0.5	9.5 ± 0.4
O=C(C/C=C\O)c1ccco1	75.0 ± 0.5	6.0 ± 0.4  ([1,3] hydrogen shift)
O=C1CC/C(=C2/CC=CO2)O1	76.5 ± 0.5	1.8 ± 0.4
C=CC(=O)c1ccco1.C=O	80.0 ± 0.5	32.8 ± 0.4  (loss of formaldehyde)
O=CC=C=CC(=O)CCC=O	90.1 ± 0.5	32.9 ± 0.5
C=C=CC(=O)C(=O)CCC=O	100.5 ± 0.5	32.0 ± 0.5

Reactions of O=CC(=O)CCC(=O)C1CCC1
O=CC1=CCC(O)(C2CCC2)O1	41.5 ± 0.5	4.8 ± 0.5
O=CC1(O)CC=C(C2CCC2)O1	46.8 ± 0.5	4.4 ± 0.5
C=CC/C=C(\O)CCC(=O)C=O	65.2 ± 2.1	8.0 ± 0.5
O=CCCC(=O)C1CCC1.[C-]#[O+]	65.3 ± 0.5	0.9 ± 0.5  (loss of carbon monoxide)
C1=CCC1.O=CCCC(=O)C=O	82.5 ± 0.5	35.9 ± 0.5

Reactions of O=CCCC(=O)C1CO1
O[C@]1([C@H]2CO2)CC=CO1	45.7 ± 0.4	4.8 ± 0.4
O[C@]1([C@@H]2CO2)CC=CO1	46.6 ± 0.5	7.2 ± 0.4
O[C@H]1CC=C([C@H]2CO2)O1	47.1 ± 0.4	6.8 ± 0.4
O[C@H]1CC=C([C@@H]2CO2)O1	47.1 ± 0.4	6.7 ± 0.4
OC1CC/C(=C2/CO2)O1	59.1 ± 0.4	20.5 ± 0.4
O=CCCC(=O)CC=O	59.9 ± 2.0	-21.3 ± 0.4
OC1CC/C(=C2\CO2)O1	60.8 ± 0.4	18.5 ± 0.4
O=C(C/C=C/O)C1CO1	72.6 ± 0.4	11.4 ± 0.4  ([1,3] hydrogen shift)
O=CCC/C(O)=C1/CO1	72.9 ± 0.4	26.2 ± 0.4  ([1,3] hydrogen shift)
CC1OC(=O)CCC1=O	73.9 ± 0.4	-41.1 ± 0.4
O=CC/C=C(\O)C1CO1	74.3 ± 0.4	9.9 ± 0.4  ([1,3] hydrogen shift)
O=C/C=C(\O)CCC=O	80.3 ± 2.0	-24.3 ± 0.4

Reactions of CCC(=O)CCC(=O)OC
CCC1(O)CC=C(OC)O1	51.4 ± 0.4	24.8 ± 0.4
C/C=C1/CCC(O)(OC)O1	54.1 ± 0.4	19.9 ± 0.4
CC/C(O)=C/CC(=O)OC	72.5 ± 0.4	9.4 ± 0.4  ([1,3] hydrogen shift)
CCC(=O)C/C=C(/O)OC	74.6 ± 0.4	30.2 ± 0.4  ([1,3] hydrogen shift)
CO[C@]1(O)CCC(=O)[C@@H]1C	80.0 ± 0.4	10.4 ± 0.4
CC1C(=O)CCC1=O.CO	83.6 ± 0.4	23.1 ± 0.4  (loss of methanol)
CC=C=O.CCC(=O)OC	85.8 ± 0.4	30.8 ± 0.4